Computed reactant, transition state and product (gas phase, no zero-point energy; machine-learned potential, ±0.7 kcal/mol)

CCC(=O)C(C)(Cl)ON → C=C(ON)C(=O)CC.Cl (loss of hydrogen chloride)

19
reactant, positions in Å
C -1.526 0.329 2.259
C -1.220 0.527 0.787
C 0.157 0.044 0.427
O 0.931 -0.402 1.239
C 0.675 0.105 -1.035
C 1.952 0.904 -1.127
Cl -0.558 0.861 -2.138
O 0.964 -1.175 -1.481
N -0.155 -2.032 -1.189
H -1.477 -0.725 2.523
H -0.805 0.855 2.881
H -2.522 0.699 2.491
H -1.299 1.575 0.492
H -1.922 -0.008 0.146
H 1.767 1.937 -0.844
H 2.680 0.462 -0.449
H 2.322 0.874 -2.149
H -0.512 -2.286 -2.105
H 0.289 -2.858 -0.806

19
transition state, 39.9 kcal/mol above the reactant
C -1.297 0.350 2.370
C -0.969 0.210 0.894
C 0.348 -0.458 0.668
O 0.958 -1.117 1.478
C 1.108 -0.284 -0.641
C 1.869 0.863 -0.896
Cl -0.707 1.304 -2.389
O 0.992 -1.153 -1.584
N -0.308 -1.802 -1.531
H -1.243 -0.610 2.878
H -0.600 1.027 2.862
H -2.301 0.751 2.490
H -0.980 1.160 0.357
H -1.707 -0.408 0.375
H 0.855 1.321 -1.469
H 2.142 1.464 -0.039
H 2.589 0.796 -1.702
H -0.863 -1.118 -2.067
H -0.152 -2.608 -2.129

19
product, 12.1 kcal/mol relative to the reactant
C -1.015 0.535 2.446
C -0.278 0.962 1.189
C 0.327 -0.210 0.458
O 0.255 -1.347 0.882
C 1.031 0.044 -0.836
C 1.445 1.242 -1.249
Cl -2.429 -0.356 -1.656
O 1.398 -1.064 -1.559
N 0.265 -1.935 -1.759
H -1.821 -0.154 2.201
H -0.345 0.028 3.136
H -1.440 1.403 2.945
H 0.521 1.668 1.426
H -0.946 1.472 0.493
H -1.316 -1.052 -1.763
H 1.266 2.121 -0.650
H 1.985 1.343 -2.177
H 0.519 -2.415 -2.615
H 0.314 -2.599 -0.991

Changing bonds at start, saddle and product (Å; atoms numbered as listed): C5-Cl7 1.82, 2.98, 3.58; C6-H15 1.09, 1.25, 3.63; Cl7-H15 2.87, 1.81, 1.32


CC/C(C)=C(/NOC)SC → C=O.CCC(C)C(=N)SC (loss of formaldehyde)

25
reactant, positions in Å
C 1.973 1.448 -1.493
C 0.455 1.611 -1.432
C -0.236 0.348 -0.994
C -0.564 -0.611 -2.104
C -0.520 0.103 0.302
N -1.362 -0.945 0.735
O -0.757 -1.820 1.680
C 0.409 -2.434 1.152
S 0.107 1.121 1.593
C -1.272 1.106 2.756
H 2.374 1.256 -0.498
H 2.256 0.611 -2.134
H 2.449 2.346 -1.886
H 0.079 1.887 -2.420
H 0.207 2.423 -0.750
H -1.445 -0.282 -2.661
H -0.742 -1.629 -1.765
H 0.264 -0.645 -2.813
H -1.669 -1.515 -0.045
H 1.170 -1.691 0.909
H 0.777 -3.093 1.935
H 0.171 -3.023 0.262
H -1.436 0.104 3.137
H -2.174 1.485 2.284
H -0.978 1.769 3.566

25
transition state, 24.3 kcal/mol above the reactant
C 2.237 0.773 -1.149
C 0.820 1.341 -1.258
C -0.237 0.332 -0.912
C -0.668 -0.570 -2.031
C -0.978 0.417 0.279
N -1.913 -0.439 0.627
O -0.730 -2.026 1.231
C 0.472 -1.967 0.660
S -0.394 1.534 1.527
C -1.420 1.010 2.907
H 2.460 0.507 -0.118
H 2.351 -0.120 -1.764
H 2.969 1.508 -1.481
H 0.643 1.673 -2.284
H 0.732 2.219 -0.618
H -1.420 -0.072 -2.647
H -1.079 -1.516 -1.683
H 0.185 -0.794 -2.672
H -2.175 -1.030 -0.154
H 0.549 -0.999 0.012
H 1.298 -1.844 1.372
H 0.662 -2.764 -0.072
H -1.290 -0.054 3.078
H -2.465 1.226 2.712
H -1.072 1.585 3.762

25
product, -35.8 kcal/mol relative to the reactant
C 1.485 1.216 -2.622
C 0.403 1.273 -1.553
C 0.263 -0.031 -0.755
C -0.207 -1.196 -1.620
C -0.678 0.216 0.409
N -1.940 0.066 0.437
O 0.031 -2.927 1.317
C 0.624 -2.357 2.202
S 0.155 0.837 1.834
C -1.244 1.163 2.913
H 2.460 1.020 -2.177
H 1.288 0.440 -3.359
H 1.546 2.165 -3.154
H -0.564 1.499 -2.012
H 0.618 2.089 -0.861
H -1.153 -0.965 -2.112
H -0.330 -2.095 -1.021
H 0.523 -1.404 -2.400
H -2.273 -0.309 -0.449
H 1.243 -0.279 -0.335
H 0.159 -2.162 3.181
H 1.661 -2.012 2.073
H -1.805 0.247 3.078
H -1.897 1.904 2.462
H -0.831 1.534 3.847

Changing bonds at start, saddle and product (Å; atoms numbered as listed): N6-O7 1.42, 2.07, 3.69; C8-H20 1.09, 1.17, 3.34; C3-H20 3.12, 1.80, 1.10